Computed reactions and their energies (electronic energies, gas phase; relative to separate molecules; products apart, ions in contact; closed-shell steps only)

**O=C=NC(=S)N1CSNS1**

| product | reaction energy (kcal/mol) | kind |
|---|---|---|
| O=C=N/C(S)=N/CSN=S | 18.4 ± 2.1 |  |
| O=C=NSNSCN=C=S | 3.1 ± 0.7 |  |
| NSN(C=S)C(=S)N=C=O | -6.0 ± 0.7 |  |
| O=C=NC(=S)NCSN=S | 6.2 ± 2.1 |  |
| O=C/N=C(/[S-])[N+]1=CSNS1 | 31.3 ± 0.7 | [1,5] hydrogen shift |
| OC1=NC(=S)N2SNSC12 | 2.5 ± 0.7 |  |

---

**CSC(=O)/C=C/[O-]**

| product | reaction energy (kcal/mol) | kind |
|---|---|---|
| [CH2-]SC(=O)CC=O | 42.1 ± 0.5 | [1,4] hydrogen shift |
| CO/C([S-])=C\C=O | 10.6 ± 0.5 | [1,3] shift of a group |
| CSC([O-])=C=CO | 41.5 ± 0.6 | [1,3] hydrogen shift |
| CC(C=O)C(=O)[S-] | -7.5 ± 0.5 | [1,3] shift of a group |
| [CH2-][SH+]/C([O-])=C/C=O | 54.5 ± 0.5 | [1,2] hydrogen shift |

---

**ClC1C=CC1.OC(P)CBr**

| product | reaction energy (kcal/mol) | kind |
|---|---|---|
| O[C@H](CBr)P[C@@H]1C[C@H](Cl)C1 | -32.1 ± 0.7 | addition |
| O[C@H](CBr)P[C@H]1CC[C@@H]1Cl | -32.9 ± 0.7 | addition |
| O[C@H](CBr)P[C@@H]1CC[C@H]1Cl | -32.5 ± 0.7 | addition |

---

**C/C=N\C(=O)F.O=C=C(F)CP**

| product | reaction energy (kcal/mol) | kind |
|---|---|---|
| CC(NC(=O)F)C(=O)/C(F)=C/P | -49.7 ± 0.8 | addition |
| C=CN(C(=O)F)C(F)(C=O)CP | -32.5 ± 0.8 | addition |
| C/C=N\C(F)OC(=O)/C(F)=C/P | -25.1 ± 0.8 | addition |

---

**COC(CF)CNN**

| product | reaction energy (kcal/mol) | kind |
|---|---|---|
| C=C(CNN)OC.F | 6.2 ± 0.6 | loss of hydrogen fluoride |
| CO.NNC/C=C/F | 18.0 ± 0.6 | loss of methanol |

---

**CC(=O)C(F)Cl.F/C(Cl)=N/CBr**

| product | reaction energy (kcal/mol) | kind |
|---|---|---|
| C[C@](O)([C@H](F)Cl)[C@@](F)(Cl)/N=C\Br | -10.2 ± 0.8 | addition |

---

**CC1=C=C(N)CN=C1**

| product | reaction energy (kcal/mol) | kind |
|---|---|---|
| CC1=CC(=N)CN=C1 | -40.4 ± 0.6 | [1,3] hydrogen shift |
| C=N/C=C(/C)C#CN | 2.6 ± 0.6 | ring opening |
| C#N.C=C(N)C#CC | 2.6 ± 0.6 | retro-[4+2] cycloaddition |
| Cc1cncc(N)c1 | -65.7 ± 0.6 | [1,5] hydrogen shift |
| CC1=C=C([NH-])C[NH+]=C1 | 14.8 ± 2.1 | [1,4] hydrogen shift |

---

**CC(Cl)SC#N.CC1OC12CC2**

| product | reaction energy (kcal/mol) | kind |
|---|---|---|
| C[C@H](SC#N)[O+]1[C@@H](C)C12CC2.[Cl-] | 31.4 ± 0.8 | substitution at carbon |
| C[C@H](O)C1([C@](C)(Cl)SC#N)CC1 | -42.7 ± 0.8 |  |